[1,3] hydrogen shift, calculated barrier and reaction energy (electronic energies, gas phase; closed-shell steps only; machine-learned potential, ±0.7 kcal/mol)

barrier, reaction energy in kcal/mol
CC(=O)Nc1ccccc1 → C/C(O)=N\c1ccccc1: 43.0, 10.2
CC1(C)CC(=S)CC(=S)C1=S → CC1(C)CC(S)=CC(=S)C1=S: 52.0, -5.5
CCC/C=N/N(C)CC → CCC/[C-]=N/[NH+](C)CC: 54.5, 46.7
O/C=C/C1=CC1=S → O=CCC1=CC1=S: 60.6, 1.7
C=COC([SiH3])(CC)/N=C(/C)Cl → C=COC([SiH2-])(CC)/[NH+]=C(/C)Cl: 62.7, 51.6
C#CCCS(C)(=O)=O → C#CCC=S(C)(=O)O: 64.7, 47.9